Substituent effects on [R]CF with acetylium (halogen transfer), computed (gas phase, electronic energies; relative to the pair in contact; products in contact; lowest routes found; machine-learned potential, ±0.5 kcal/mol)

R = methoxy: CC#[O+].COCF → C=[O+]C.CC(=O)F

barrier, reaction energy (kcal/mol)
R = methoxy, 6, -7
R = methylthio, 7, -12
R = 2-thienyl, 8, -14
R = hydroxy, 10, +7
R = trifluoromethoxy, 19, +18